Computed reactions, easiest found (gas phase, electronic energies; products apart; machine-learned potential)

From CC(C)C(O)S
  CC(C)C=S.O   ΔE +13.0 ± 0.4 kcal/mol, activation energy 41.2 ± 0.4 kcal/mol  (loss of water)
  CC(C)C=O.S   ΔE +11.8 ± 0.4 kcal/mol, activation energy 47.2 ± 0.5 kcal/mol  (loss of hydrogen sulfide)
  CC(C)=CO.S   ΔE +19.0 ± 0.4 kcal/mol, activation energy 60.1 ± 0.4 kcal/mol  (loss of hydrogen sulfide)
  CC(C)=CS.O   ΔE +11.6 ± 0.4 kcal/mol, activation energy 72.7 ± 0.4 kcal/mol  (loss of water)
  CCC.OC=S   ΔE +11.8 ± 0.4 kcal/mol, activation energy 73.5 ± 0.4 kcal/mol
  CC(C)C(=O)S.[H][H]   ΔE +15.8 ± 0.4 kcal/mol, activation energy 87.4 ± 0.4 kcal/mol  (loss of hydrogen)
  CCC.O=CS   ΔE +10.8 ± 0.4 kcal/mol, activation energy 89.2 ± 0.4 kcal/mol

From OC(S)Oc1ccccc1
  OC=S.Oc1ccccc1   ΔE +4.9 ± 0.7 kcal/mol, activation energy 36.8 ± 0.7 kcal/mol
  O=COc1ccccc1.S   ΔE 0.0 ± 0.7 kcal/mol, activation energy 38.9 ± 0.7 kcal/mol  (loss of hydrogen sulfide)
  O=C1C=CC=CC1.OC=S   ΔE +23.8 ± 0.7 kcal/mol, activation energy 41.4 ± 0.7 kcal/mol
  O.S=COc1ccccc1   ΔE +7.9 ± 0.7 kcal/mol, activation energy 41.9 ± 0.7 kcal/mol  (loss of water)
  O=CS.Oc1ccccc1   ΔE +4.0 ± 0.7 kcal/mol, activation energy 42.5 ± 0.7 kcal/mol
  O=C1C=CC=CC1.O=CS   ΔE +22.8 ± 0.7 kcal/mol, activation energy 44.2 ± 0.7 kcal/mol

From OC(S)S
  O.S=CS   ΔE +5.4 ± 0.3 kcal/mol, activation energy 39.1 ± 0.3 kcal/mol  (loss of water)
  OC=S.S   ΔE +5.1 ± 0.3 kcal/mol, activation energy 40.2 ± 0.3 kcal/mol  (loss of hydrogen sulfide)
  O=CS.S   ΔE +4.2 ± 0.3 kcal/mol, activation energy 42.4 ± 0.3 kcal/mol  (loss of hydrogen sulfide)
  OC(=S)S.[H][H]   ΔE +15.5 ± 0.3 kcal/mol, activation energy 78.0 ± 0.3 kcal/mol  (loss of hydrogen)

From OC([SiH3])S
  O.[SiH3]C=S   ΔE +12.8 ± 0.3 kcal/mol, activation energy 42.7 ± 0.3 kcal/mol  (loss of water)
  O=C[SiH3].S   ΔE +18.4 ± 0.3 kcal/mol, activation energy 52.1 ± 0.3 kcal/mol  (loss of hydrogen sulfide)
  OC1[SiH2]S1.[H][H]   ΔE +17.1 ± 0.3 kcal/mol, activation energy 62.2 ± 0.3 kcal/mol  (loss of hydrogen)
  SC1O[SiH2]1.[H][H]   ΔE +23.2 ± 0.3 kcal/mol, activation energy 65.8 ± 0.3 kcal/mol  (loss of hydrogen)
  O.[SiH2]=CS   ΔE +28.2 ± 0.3 kcal/mol, activation energy 68.3 ± 0.3 kcal/mol  (loss of water)

From CS(=O)(=O)C(O)S
  CS(=O)O.OC=S   ΔE +13.2 ± 0.5 kcal/mol, activation energy 24.3 ± 0.5 kcal/mol
  CS(=O)(=O)C=S.O   ΔE +17.4 ± 0.5 kcal/mol, activation energy 38.9 ± 0.5 kcal/mol  (loss of water)
  CS(=O)(=O)C=O.S   ΔE +18.4 ± 0.5 kcal/mol, activation energy 50.5 ± 0.5 kcal/mol  (loss of hydrogen sulfide)
  C=S(=O)(O)C(O)S   ΔE +47.6 ± 0.5 kcal/mol, activation energy 65.7 ± 0.5 kcal/mol  ([1,3] hydrogen shift)

From O=C(O)CC(O)S
  C=C(O)O.O=CS   ΔE +36.1 ± 0.5 kcal/mol, activation energy 43.7 ± 0.5 kcal/mol
  O.O=C(O)CC=S   ΔE +15.6 ± 0.5 kcal/mol, activation energy 44.8 ± 0.5 kcal/mol  (loss of water)
  C=C(O)O.OC=S   ΔE +37.0 ± 0.5 kcal/mol, activation energy 44.9 ± 0.5 kcal/mol
  OC1CC(O)(O)S1   ΔE +22.7 ± 0.5 kcal/mol, activation energy 46.1 ± 0.5 kcal/mol
  O=CCC(=O)O.S   ΔE +14.8 ± 0.5 kcal/mol, activation energy 52.4 ± 0.5 kcal/mol  (loss of hydrogen sulfide)
  O.O=C1CC(O)S1   ΔE +21.3 ± 0.5 kcal/mol, activation energy 54.4 ± 0.5 kcal/mol  (loss of water)
  O=C(O)/C=C/O.S   ΔE +17.0 ± 0.5 kcal/mol, activation energy 60.4 ± 0.5 kcal/mol  (loss of hydrogen sulfide)
  CC(=O)O.OC=S   ΔE +10.1 ± 0.5 kcal/mol, activation energy 79.0 ± 0.5 kcal/mol  (loss of acetic acid)

From CSC(O)S
  CS.OC=S   ΔE +8.7 ± 0.4 kcal/mol, activation energy 36.0 ± 0.3 kcal/mol  (loss of methanethiol)
  CSC=S.O   ΔE +2.4 ± 0.4 kcal/mol, activation energy 39.1 ± 0.3 kcal/mol  (loss of water)
  CSC=O.S   ΔE +2.4 ± 0.4 kcal/mol, activation energy 39.3 ± 0.3 kcal/mol  (loss of hydrogen sulfide)
  CS.O=CS   ΔE +7.8 ± 0.4 kcal/mol, activation energy 45.7 ± 0.4 kcal/mol  (loss of methanethiol)

From NCC(O)S
  NCC=S.O   ΔE +15.3 ± 0.4 kcal/mol, activation energy 42.7 ± 0.3 kcal/mol  (loss of water)
  NCC=O.S   ΔE +13.3 ± 0.3 kcal/mol, activation energy 49.4 ± 0.4 kcal/mol  (loss of hydrogen sulfide)
  N/C=C\O.S   ΔE +17.6 ± 0.3 kcal/mol, activation energy 56.9 ± 0.3 kcal/mol  (loss of hydrogen sulfide)
  N/C=C\S.O   ΔE +8.5 ± 0.3 kcal/mol, activation energy 70.7 ± 0.3 kcal/mol  (loss of water)
  NCC(O)=S.[H][H]   ΔE +19.8 ± 0.3 kcal/mol, activation energy 74.5 ± 0.4 kcal/mol  (loss of hydrogen)
  NC(S)CO   ΔE 0.0 ± 0.3 kcal/mol, activation energy 81.3 ± 0.4 kcal/mol
  NCC(=O)S.[H][H]   ΔE +17.6 ± 0.3 kcal/mol, activation energy 90.2 ± 0.4 kcal/mol  (loss of hydrogen)
  CN.OC=S   ΔE +13.9 ± 0.3 kcal/mol, activation energy 95.1 ± 0.4 kcal/mol  (loss of methylamine)

From COC(O)S
  CO.OC=S   ΔE +8.3 ± 0.3 kcal/mol, activation energy 35.3 ± 0.3 kcal/mol  (loss of methanol)
  COC=O.S   ΔE -4.3 ± 0.3 kcal/mol, activation energy 36.2 ± 0.4 kcal/mol  (loss of hydrogen sulfide)
  COC=S.O   ΔE +3.4 ± 0.3 kcal/mol, activation energy 40.1 ± 0.4 kcal/mol  (loss of water)
  CO.O=CS   ΔE +7.3 ± 0.4 kcal/mol, activation energy 44.0 ± 0.4 kcal/mol  (loss of methanol)
  CS.O=CO   ΔE -10.8 ± 0.4 kcal/mol, activation energy 74.2 ± 0.4 kcal/mol  (loss of methanethiol)
  COC(=O)S.[H][H]   ΔE +5.5 ± 0.4 kcal/mol, activation energy 81.4 ± 0.4 kcal/mol  (loss of hydrogen)

From CCC(O)S
  CCC=S.O   ΔE +13.1 ± 0.3 kcal/mol, activation energy 41.5 ± 0.3 kcal/mol  (loss of water)
  CCC=O.S   ΔE +11.6 ± 0.3 kcal/mol, activation energy 47.7 ± 0.4 kcal/mol  (loss of hydrogen sulfide)
  C/C=C/O.S   ΔE +20.3 ± 0.3 kcal/mol, activation energy 62.1 ± 0.3 kcal/mol  (loss of hydrogen sulfide)
  C/C=C\S.O   ΔE +13.6 ± 0.3 kcal/mol, activation energy 72.0 ± 0.3 kcal/mol  (loss of water)
  C/C=C/S.O   ΔE +14.1 ± 0.3 kcal/mol, activation energy 72.5 ± 0.3 kcal/mol  (loss of water)
  CCC(O)=S.[H][H]   ΔE +18.4 ± 0.3 kcal/mol, activation energy 73.6 ± 0.4 kcal/mol  (loss of hydrogen)
  CC.OC=S   ΔE +10.7 ± 0.3 kcal/mol, activation energy 74.5 ± 0.3 kcal/mol  (loss of ethane)
  CCC(=O)S.[H][H]   ΔE +15.9 ± 0.3 kcal/mol, activation energy 88.1 ± 0.4 kcal/mol  (loss of hydrogen)
  CC(S)CO   ΔE +0.9 ± 0.3 kcal/mol, activation energy 88.2 ± 0.4 kcal/mol

From Nc1ccc(C(O)S)cc1
  Nc1ccc(C=O)cc1.S   ΔE +6.0 ± 0.7 kcal/mol, activation energy 36.8 ± 0.7 kcal/mol  (loss of hydrogen sulfide)
  Nc1ccc(C=S)cc1.O   ΔE +5.5 ± 0.7 kcal/mol, activation energy 39.4 ± 0.7 kcal/mol  (loss of water)
  NC1=CC[C@]2(C=C1)S[C@@H]2O   ΔE +28.1 ± 0.7 kcal/mol, activation energy 57.5 ± 2.1 kcal/mol
  NC1=CC[C@]2(C=C1)S[C@H]2O   ΔE +28.1 ± 0.7 kcal/mol, activation energy 61.3 ± 2.1 kcal/mol
  Nc1ccccc1.O=CS   ΔE +9.9 ± 0.7 kcal/mol, activation energy 78.0 ± 0.8 kcal/mol
  N=C1C=CC(C(O)S)=CC1   ΔE +27.9 ± 0.7 kcal/mol, activation energy 84.2 ± 0.7 kcal/mol  (hydrogen shift)

From COC(=O)C(O)S
  CO[C@]1(O)S[C@@H]1O   ΔE +22.9 ± 0.5 kcal/mol, activation energy 35.8 ± 0.5 kcal/mol
  COC(=O)C=S.O   ΔE +16.9 ± 0.5 kcal/mol, activation energy 37.9 ± 0.5 kcal/mol  (loss of water)
  CO.O=C1SC1O   ΔE +39.3 ± 0.5 kcal/mol, activation energy 48.2 ± 0.5 kcal/mol  (loss of methanol)
  CO[C@]1(O)O[C@H]1S   ΔE +33.1 ± 0.5 kcal/mol, activation energy 51.1 ± 0.5 kcal/mol
  COC(=O)C=O.S   ΔE +17.7 ± 0.5 kcal/mol, activation energy 54.2 ± 0.5 kcal/mol  (loss of hydrogen sulfide)
  CO/C(O)=C(\O)S   ΔE +26.1 ± 0.5 kcal/mol, activation energy 75.0 ± 0.5 kcal/mol  ([1,3] hydrogen shift)
  COC=O.OC=S   ΔE +13.5 ± 0.5 kcal/mol, activation energy 81.7 ± 0.5 kcal/mol